Calculated start, saddle point and product (gas phase, no zero-point energy; ±0.8 kcal/mol)

C=CC(CO)(C(=C)C)N(C)O → C=CC(CO)(N=C)C(=C)C.O (loss of water)

Start (Å)
C -2.247 0.223 -1.072
C -1.290 -0.625 -0.697
C -0.039 -0.274 0.080
C 0.298 -1.408 1.058
O 0.302 -2.661 0.379
C 1.070 -0.017 -0.942
C 2.106 -0.840 -1.111
C 0.921 1.212 -1.796
N -0.242 1.001 0.809
C -1.210 0.967 1.898
O 1.005 1.325 1.456
H -3.082 -0.125 -1.664
H -2.219 1.270 -0.804
H -1.338 -1.664 -0.992
H -0.462 -1.423 1.841
H 1.268 -1.201 1.514
H 0.386 -3.350 1.040
H 2.854 -0.618 -1.859
H 2.225 -1.747 -0.540
H 1.733 1.266 -2.517
H -0.025 1.200 -2.336
H 0.921 2.126 -1.201
H -2.132 0.516 1.543
H -0.843 0.417 2.766
H -1.407 1.992 2.202
H 1.355 2.038 0.918

Saddle point (Å), 59.3 kcal/mol above the start
C -2.443 0.203 -1.061
C -1.372 -0.568 -0.886
C -0.146 -0.249 -0.039
C 0.147 -1.437 0.892
O 0.082 -2.650 0.148
C 1.006 0.054 -0.997
C 2.010 -0.800 -1.203
C 0.935 1.369 -1.716
N -0.438 0.996 0.665
C -1.122 0.988 1.842
O 1.226 1.133 1.886
H -3.245 -0.127 -1.706
H -2.550 1.168 -0.586
H -1.293 -1.523 -1.388
H -0.592 -1.463 1.691
H 1.132 -1.287 1.331
H 0.146 -3.377 0.770
H 2.798 -0.547 -1.900
H 2.066 -1.761 -0.714
H 1.719 1.426 -2.468
H -0.031 1.494 -2.206
H 1.046 2.195 -1.016
H -1.613 0.080 2.182
H -0.078 1.119 2.492
H -1.673 1.909 2.015
H 2.188 1.255 1.947

Product (Å), -28.6 kcal/mol from the start
C -2.474 0.192 -1.136
C -1.497 -0.651 -0.803
C -0.276 -0.342 0.038
C 0.072 -1.564 0.900
O 0.195 -2.720 0.089
C 0.855 0.088 -0.896
C 1.958 -0.637 -1.092
C 0.656 1.411 -1.576
N -0.420 0.754 1.022
C -1.497 0.858 1.684
O 2.170 1.415 2.197
H -3.275 -0.128 -1.785
H -2.503 1.213 -0.781
H -1.503 -1.659 -1.198
H -0.738 -1.692 1.624
H 0.994 -1.352 1.446
H 0.329 -3.473 0.666
H 2.730 -0.273 -1.756
H 2.108 -1.599 -0.632
H 1.533 1.670 -2.166
H -0.210 1.383 -2.239
H 0.483 2.199 -0.844
H -2.368 0.222 1.527
H 1.321 1.320 1.739
H -1.555 1.625 2.448
H 2.825 1.337 1.502

Bond lengths, start to saddle to product (Å; atoms in order): N9-O11 1.44, 2.07, 2.92; C10-H24 1.09, 1.24, 2.86; O11-H24 2.44, 1.44, 0.97